Loss of ethane, calculated barrier and reaction energy (gas phase, electronic energies; products apart; closed-shell steps only; machine-learned potential, ±0.6 kcal/mol)

barrier, reaction energy in kcal/mol
C=C1CC(N)(CC)CO1 | C=C1CC(=N)CO1.CC | 103 | 20
CCSB(CN)CNC | C/[NH+]=C/[B-](=S)CN.CC | 72 | 15
CC/C(S)=C/C(N)CC | CC.CCC(=S)/C=C\N | 57 | 4
CCC(O)C/C(N)=N/O | CC.N/C(CC=O)=N\O | 89 | 16
CCC(S)/C(C)=C\N | C/C(C=N)=C/S.CC | 77 | 17
BNC(N)(C#CC)CC | BNC(=N)C#CC.CC | 102 | 13
C=C(C)C(=O)C(O)CC | C=C(C)C(=O)C=O.CC | 96 | 21
CCC(=N)[C@@H](C)[C@@H](N)F | CC.C[C@@H]1C(=N)N[C@H]1F | 114 | 23
CC/C(S)=C/C(N)CC | CC.CC/C(S)=C/C=N | 104 | 14
C/C=C/C(N)(CC)SC | C/C=C/C(=N)SC.CC | 103 | 11
CCC1(F)C(F)=CCN1C | CC.Cn1ccc(F)c1F | 82 | 15
CC/C(S)=C/C(N)CC | CC.CCC(=S)/C=C/N | 54 | 10